Loss of acetylene, calculated (electronic energies, gas phase; products apart, ions in contact; closed-shell steps only; machine-learned potential)

barrier, reaction energy in kJ/mol
C=CC(O)/C(CC)=N/C>>C#C.CC/C(=C/O)NC  308 ± 3  184 ± 3
C#C[C@@H](CCl)[C@@H](C)CC>>C#C.CCC(C)/C=C/Cl  464 ± 3  116 ± 3
C#CC(C)(F)F>>C#C.C=C(F)F  457 ± 2  128 ± 2
C=CC=[NH2+]>>C#C.C=[NH2+]  348 ± 1  212 ± 1
C=CC(Cl)(N=O)SC>>C#C.CS/C(Cl)=N\O  264 ± 2  110 ± 2
C=CC(=O)C(=C)SN>>C#C.CC(=C=O)SN  333 ± 2  180 ± 2